Lowest calculated barriers found (gas phase, electronic energies; products apart; closed-shell steps only)

**C=CCC(C=O)C(C)=S**
* CC(=S)C1=COC(C)C1, Ea = 54.4 ± 0.6 kcal/mol   reaction energy -15.4 ± 0.6 kcal/mol
* CC1=C(C=O)CCCS1, Ea = 55.2 ± 0.6 kcal/mol   reaction energy -25.4 ± 0.6 kcal/mol
* CC(=S)C1=COCCC1, Ea = 58.3 ± 0.7 kcal/mol   reaction energy -14.4 ± 0.6 kcal/mol
* CC(=S)[C@@H]1C=CC[C@H]1O, Ea = 62.7 ± 0.6 kcal/mol   reaction energy -9.2 ± 0.6 kcal/mol
* CC(=S)C1C=CCOC1, Ea = 76.6 ± 0.6 kcal/mol   reaction energy -1.7 ± 0.6 kcal/mol
* C=CCC1COSC1=C, Ea = 77.6 ± 2.1 kcal/mol   reaction energy 13.9 ± 0.7 kcal/mol

* * *

**C[C@@]1(N)CC(=S)O[C@@H]1Br**
* CC(N)(C=O)CC(=S)Br, Ea = 44.6 ± 0.7 kcal/mol   reaction energy 12.8 ± 0.6 kcal/mol
* CC1=CC(=S)OC1Br.N, Ea = 56.7 ± 0.6 kcal/mol   reaction energy 10.2 ± 0.6 kcal/mol  (loss of ammonia)
* C=C(S)OC(Br)C(=C)N, Ea = 57.6 ± 0.6 kcal/mol   reaction energy 31.6 ± 0.6 kcal/mol
* CC(N)(CC=S)C(=O)Br, Ea = 76.0 ± 0.6 kcal/mol   reaction energy 5.9 ± 0.6 kcal/mol

* * *

**C[C@@H](O)C(=O)[C@@H](C)Br**
* C=CC(=O)C(C)Br.O, Ea = 72.7 ± 0.6 kcal/mol   reaction energy 14.3 ± 0.6 kcal/mol  (loss of water)
* C/C(O)=C(\O)C(C)Br, Ea = 73.3 ± 0.6 kcal/mol   reaction energy 7.7 ± 0.6 kcal/mol  ([1,3] hydrogen shift)
* Br.CC(C)C(=O)C=O, Ea = 88.1 ± 0.7 kcal/mol   reaction energy 15.3 ± 0.6 kcal/mol  (loss of hydrogen bromide)

* * *

**CCC=C=C=CC(C)=O**
* C/C=C/C#CCC(C)=O, Ea = 64.0 ± 0.4 kcal/mol   reaction energy -7.0 ± 0.4 kcal/mol  ([1,5] hydrogen shift)
* C=C(O)C=C=C=CCC, Ea = 68.5 ± 0.4 kcal/mol   reaction energy 9.9 ± 0.4 kcal/mol  ([1,3] hydrogen shift)
* CCC1=C=C1/C=C(/C)O, Ea = 70.5 ± 0.4 kcal/mol   reaction energy 25.4 ± 0.4 kcal/mol
* CC(=O)CC#CC1CC1, Ea = 80.6 ± 0.4 kcal/mol   reaction energy 2.7 ± 0.4 kcal/mol